Partners for CC(=O)O/C=C/C=O: lowest computed barriers found (gas phase, electronic energies; relative to separate molecules; machine-learned potential)

| partner | products | barrier (kcal/mol) | reaction energy (kcal/mol) |
|---|---|---|---|
| dimethylamine | CC(=O)OC(/C=C\O)N(C)C | 10.2 ± 0.8 | -18.3 ± 0.8 |
| methylamine | CNC(/C=C\O)OC(C)=O | 11.5 ± 0.7 | -17.8 ± 0.7 |
| hydrogen fluoride | CC(=O)OC(F)/C=C\O | 17.8 ± 0.6 | -9.2 ± 0.6 |
| isoprene | CC(=O)O[C@H]1CC(C)=CC[C@@H]1C=O | 18.7 ± 0.5 | -42.0 ± 0.5 |
| 1,3-butadiene | CC(=O)O[C@H]1CC=CC[C@@H]1C=O | 26.0 ± 0.5 | -42.1 ± 0.5 |
| water | CC(=O)O/C=C/C(O)O | 40.3 ± 0.4 | -5.8 ± 0.4 |